Computed reactions and their energies (electronic energies, gas phase; reactants and products apart; closed-shell steps only; machine-learned potential)

**CB(O)C(C)=O.N#CN1SC1N**

| product | reaction energy (kcal/mol) | kind |
|---|---|---|
| CC(=O)[B-](C)(O)N(C#N)SC=[NH2+] | -12.3 ± 0.8 |  |

* * *

**O=C1CC=CS1**

| product | reaction energy (kcal/mol) | kind |
|---|---|---|
| C=CC=S.[C-]#[O+] | 27.8 ± 0.4 | retro-[4+1] cycloaddition |
| O=C=CCC=S | 31.6 ± 0.4 |  |
| O=C/C=C\C=S | 28.2 ± 0.4 |  |
| O=C1CC1C=S | 47.8 ± 0.4 | [1,3] shift of a group |
| O=C=C/C=C\S | 27.4 ± 0.4 |  |

* * *

**C=C(C)CN(C)CC**

| product | reaction energy (kcal/mol) | kind |
|---|---|---|
| C=C(C)C.C=NCC | 13.1 ± 0.6 |  |

* * *

**C=CC[C@@]1(CC)[C@H](Cl)[Si@H]1Cl**

| product | reaction energy (kcal/mol) | kind |
|---|---|---|
| C=CC.CCC1=C(Cl)[SiH]1Cl | 17.3 ± 0.7 | loss of propene |
| C/C=C1\[C@H](Cl)[Si@H]1Cl.C=CC | 26.5 ± 0.7 | loss of propene |
| C[C@H]1CC[C@]2(C1)[C@H](Cl)[Si@H]2Cl | -16.4 ± 0.7 |  |

* * *

**C=CCC(=C)B(C)CC**

| product | reaction energy (kcal/mol) | kind |
|---|---|---|
| C=CC/C=C\B(C)CC | 2.0 ± 0.6 |  |
| C=C/C=C\CB(C)CC | -3.1 ± 0.6 |  |
| C#C.C=C(C)B(C)CC | 37.9 ± 0.6 | loss of acetylene |
| C=C(/C=C\C)B(C)CC | -3.4 ± 0.6 | [1,3] hydrogen shift |
| C=C1CCCCB1CC | -18.4 ± 0.6 |  |

* * *

**CCO/C(C)=C(\Cl)C=S**

| product | reaction energy (kcal/mol) | kind |
|---|---|---|
| C=C(OCC)/C(Cl)=C\S | 3.1 ± 0.7 | [1,5] hydrogen shift |
| C=C.CC(=O)C(Cl)C=S | 13.5 ± 0.6 | loss of ethylene |
| C/C(O)=C(/Cl)C=S.C=C | 10.7 ± 0.6 | loss of ethylene |
| CCO/C(C)=C1/SC1Cl | 8.8 ± 0.7 |  |
| C/C=[O+]\C(C)/C(Cl)=C/[S-] | 49.2 ± 2.1 | [1,3] hydrogen shift |
| C=C=C(Cl)C=S.CCO | 35.0 ± 0.6 | loss of ethanol |
| C[C@@]1([C@@H](Cl)C=S)CCO1 | 5.2 ± 0.6 |  |

* * *

**C=CSCCC(=C)Cl**

| product | reaction energy (kcal/mol) | kind |
|---|---|---|
| C=CC(=C)Cl.CC=S | 18.5 ± 0.6 |  |
| C=C=CCSC=C.Cl | 30.4 ± 0.6 | loss of hydrogen chloride |
| C=C1CCSC1=C.Cl | -5.5 ± 0.6 | loss of hydrogen chloride |
| C=C(Cl)C[C@@H]1S[C@@H]1C | -6.6 ± 0.6 |  |

* * *

**C/N=N/[C@@H]1O[C@H]1OC**

| product | reaction energy (kcal/mol) | kind |
|---|---|---|
| COC1OC=NN1C | -32.1 ± 0.6 | [1,3] shift of a group |
| CN/N=C1/OC1OC | 9.8 ± 0.6 | [1,3] hydrogen shift |
| C=NN[C@@H]1O[C@H]1OC | 0.6 ± 0.6 | [1,3] hydrogen shift |
| C=N/N=C/C(O)OC | -19.3 ± 0.6 |  |